[R]C1CO1 with hydrogen bromide: calculated barriers against R (gas phase, electronic energies; relative to separate molecules; lowest routes found; machine-learned potential)

R = phenoxy: Br.c1ccc(OC2CO2)cc1 → OC(CBr)Oc1ccccc1

barrier, reaction energy (kcal/mol)
R = methyl, 28.2 ± 0.3, -34.5 ± 0.4
R = methoxymethyl, 28.7 ± 0.5, -35.1 ± 0.5
R = propargyl, 28.9 ± 0.5, -35.2 ± 0.5
R = vinyl, 30.0 ± 0.4, -32.7 ± 0.5
R = phenoxy, 31.6 ± 0.8, -34.9 ± 0.8
R = bromo, 33.0 ± 0.3, -36.9 ± 0.4
R = difluoromethyl, 33.6 ± 0.5, -33.9 ± 0.5
R = cyano, 37.7 ± 0.4, -33.5 ± 0.4